Calculated reaction path (gas phase, electronic energies; machine-learned potential, ±3 kJ/mol)

BSC(C)(O)P(CO)C(C)=S → C[C@H]1SBS[C@](C)(O)P1CO

Start (Å)
B 0.299 -2.534 -1.596
S -0.569 -2.440 -0.066
C -0.902 -0.649 0.220
C -2.148 -0.579 1.095
O -1.077 0.071 -0.974
P 0.545 0.089 1.190
C 0.052 1.885 1.132
O -0.852 2.195 2.183
C 1.850 0.033 -0.107
C 1.934 1.098 -1.158
S 2.868 -1.234 -0.061
H 0.486 -1.579 -2.270
H 0.624 -3.629 -1.915
H -2.995 -0.992 0.545
H -2.356 0.454 1.362
H -2.015 -1.163 2.005
H -1.854 -0.279 -1.423
H -0.450 2.139 0.201
H 0.965 2.482 1.207
H -0.440 1.948 3.015
H 2.144 2.067 -0.699
H 0.975 1.181 -1.672
H 2.722 0.865 -1.869

Saddle point (Å), 36 kJ/mol above the start
B 0.781 -1.897 -1.170
S -0.602 -2.399 -0.057
C -1.134 -0.714 0.368
C -2.207 -0.775 1.444
O -1.604 -0.007 -0.766
P 0.389 0.161 1.044
C -0.046 1.930 0.664
O -0.931 2.398 1.672
C 1.639 -0.227 -0.277
C 2.104 0.865 -1.202
S 2.572 -1.608 -0.081
H 0.543 -0.908 -1.825
H 1.310 -2.697 -1.883
H -3.067 -1.322 1.058
H -2.516 0.236 1.702
H -1.836 -1.282 2.331
H -2.096 -0.638 -1.301
H -0.577 2.021 -0.279
H 0.866 2.531 0.622
H -0.483 2.338 2.520
H 2.708 1.565 -0.620
H 1.266 1.410 -1.633
H 2.729 0.449 -1.988

Product (Å), -198 kJ/mol from the start
B 0.969 -2.675 -0.790
S -0.659 -2.602 -0.071
C -1.102 -0.825 0.064
C -2.283 -0.764 1.024
O -1.449 -0.298 -1.202
P 0.347 0.138 0.742
C -0.398 1.842 0.666
O -1.162 2.130 1.829
C 1.376 0.229 -0.792
C 2.548 1.195 -0.633
S 2.110 -1.389 -1.208
H 0.746 0.521 -1.632
H 1.370 -3.772 -1.007
H -3.089 -1.400 0.650
H -2.639 0.260 1.106
H -1.997 -1.119 2.012
H -2.153 -0.845 -1.568
H -1.074 1.927 -0.183
H 0.409 2.567 0.538
H -0.600 2.000 2.597
H 3.137 0.951 0.250
H 2.200 2.223 -0.549
H 3.202 1.135 -1.502

Bond lengths, start to saddle to product (Å; atoms in order): B1-H12 1.18, 1.21, 3.31; B1-S11 3.26, 2.12, 1.77; C9-H12 3.02, 2.02, 1.09


C[C@@H]1CN[C@@]2(C)O[C@@H]12 → C[C@@H]1CN[C@@H](C)C1=O

Start (Å)
C 1.872 -0.355 1.049
C 0.967 -0.972 -0.010
C 0.914 -0.130 -1.297
N -0.141 0.863 -1.027
C -1.102 0.219 -0.201
C -2.231 1.040 0.324
O -1.435 -1.146 -0.588
C -0.468 -0.912 0.454
H 2.917 -0.399 0.741
H 1.607 0.691 1.204
H 1.780 -0.876 2.002
H 1.277 -1.994 -0.231
H 1.861 0.368 -1.501
H 0.657 -0.769 -2.142
H -0.548 1.236 -1.874
H -2.864 0.430 0.963
H -1.847 1.885 0.893
H -2.836 1.424 -0.497
H -0.745 -1.262 1.440

Saddle point (Å), 123 kJ/mol above the start
C 2.371 -0.504 0.328
C 1.091 0.300 0.383
C 0.126 -0.091 1.496
N -1.192 0.268 0.939
C -1.150 0.289 -0.387
C -2.327 0.418 -1.265
O 0.639 0.501 -2.042
C 0.228 0.159 -0.894
H 2.915 -0.239 -0.576
H 2.148 -1.572 0.287
H 3.010 -0.318 1.191
H 1.320 1.367 0.452
H 0.154 -1.176 1.642
H 0.287 0.407 2.448
H -2.032 -0.011 1.421
H -2.019 0.164 -2.278
H -2.641 1.463 -1.267
H -3.166 -0.198 -0.944
H -0.167 -1.028 -0.817

Product (Å), -73 kJ/mol from the start
C 2.464 -0.251 0.310
C 1.075 0.352 0.376
C 0.148 -0.176 1.464
N -1.179 0.165 0.943
C -1.175 -0.227 -0.465
C -2.219 0.479 -1.300
O 0.659 0.133 -2.016
C 0.254 0.102 -0.881
H 3.007 0.149 -0.544
H 2.409 -1.333 0.197
H 3.028 -0.030 1.216
H 1.136 1.440 0.477
H 0.299 -1.259 1.573
H 0.312 0.293 2.431
H -1.920 -0.288 1.460
H -2.084 0.226 -2.350
H -2.124 1.556 -1.180
H -3.223 0.185 -0.996
H -1.271 -1.318 -0.594

Bond lengths, start to saddle to product (Å; atoms in order): C5-O7 1.46, 2.45, 2.43; C8-H19 1.08, 1.25, 2.10; C5-H19 2.24, 1.70, 1.10